Isomers, calculated energies in kcal/mol (gas phase, electronic energies; best shapes found; machine-learned potential, ±0.6 kcal/mol)

| isomer | energy |
|---|---|
| C[C@@H]1CNC(=O)[C@H](S)[SiH2]1 | 0.0 |
| C[C@@H]1CNC(=O)[C@@H](S)[SiH2]1 | 0.1 |
| CC1CNC(O)=C(S)[SiH2]1 | 8.8 |
| C=C(C)[SiH2]/C(S)=C(\N)O | 21.2 |
| CC(CN)[SiH2]C(S)=C=O | 26.2 |
| CC1C[NH2+]C([O-])=C(S)[SiH2]1 | 31.4 |

---

| isomer | energy |
|---|---|
| C=C1CC(C)(F)C=C1OC | 0.0 |
| COC1=C(C)C/C1=C(\C)F | 28.9 |
| C=C(C)C(=C=C(C)F)OC | 34.3 |
| C=C(F)C1=C(OC)C1(C)C | 52.9 |